[1,2] hydrogen shift, calculated (gas phase, electronic energies; closed-shell steps only)

(barrier, reaction energy; kcal/mol)
C=CC([O-])C(C)=O → C=C/C(O)=C(/C)[O-]: 41.7 ± 0.4, -8.3 ± 0.3
C=CC([O-])C(=O)CCC#N → C=C/C(O)=C(\[O-])CCC#N: 46.3 ± 0.7, -10.8 ± 0.7
N#CCC([O-])C(=O)CCN → N#CC/C(O)=C(\[O-])CCN: 48.9 ± 0.7, +4.5 ± 0.7
NCC#CC(=S)Cl → [NH2+]=CC=C=C([S-])Cl: 51.5 ± 0.5, +6.1 ± 0.5
CP(C)C([O-])C(=O)CCCO → CP(C)/C(O)=C(\[O-])CCCO: 54.1 ± 0.8, +1.4 ± 0.8
CC(=O)C(N)[O-] → C/C([O-])=C(\N)O: 61.6 ± 0.5, +2.9 ± 0.4